Calculated barriers (gas phase, electronic energies; relative to separate molecules; closed-shell steps only; from a machine-learned potential)

reactant: CO[Si]1(O)CC1.NC(=O)C1NO1
product: CO[Si@]1(O)CC[C@](N)([C@@H]2NO2)O1
barrier: 0.64 ± 0.04 eV

* * *

reactant: C=CC/C=C/C=[O+]\C(C)=O
product: C\C=C/C=C/C=[O+]\C(C)=O
barrier: 1.93 ± 0.02 eV

* * *

reactant: C=NO/C(=C/Br)CC
product: C#N.CCC(=O)CBr
barrier: 1.04 ± 0.03 eV

reactant: C=NO/C(=C/Br)CC
product: C=NC(Br)C(=O)CC
barrier: 1.25 ± 0.09 eV

reactant: C=NO/C(=C/Br)CC
product: C/C=C1\ONCC1Br
barrier: 3.05 ± 0.09 eV

reactant: C=NO/C(=C/Br)CC
product: C=NO/C=C(/Br)CC
barrier: 3.63 ± 0.03 eV

* * *

reactant: CCC(CC)(CO)CCF
product: C=CC(CC)(CC)CO.F
barrier: 2.70 ± 0.03 eV

reactant: CCC(CC)(CO)CCF
product: C=O.CCC(CC)CCF
barrier: 4.05 ± 0.03 eV